Calculated reactions, lowest barriers found (gas phase, electronic energies; reactants and products apart; from a machine-learned potential)

N[C@@]12CS[C@@H]1[C@H]2F

| product | barrier (kcal/mol) | reaction energy (kcal/mol) |
|---|---|---|
| C=C(N)C(F)C=S | 29 ± 1 | -14 ± 1 |
| NC1(/C=C/F)CS1 | 51 ± 1 | -15 ± 1 |
| CS[C@H]1C(=N)[C@@H]1F | 103 ± 1 | 11 ± 1 |

---

CC1=NOCN1.O=CC(=O)C=O

| product | barrier (kcal/mol) | reaction energy (kcal/mol) |
|---|---|---|
| CC1=NCON1C(O)C(=O)C=O | 22 ± 1 | -22 ± 1 |
| CC1=NOCN1C(O)(C=O)C=O | 29 ± 1 | -20 ± 1 |
| C/C(=N\C=O)NCOC=O.[C-]#[O+] | 44 ± 2 | -75 ± 1 |